Lowest calculated barriers found (gas phase, electronic energies; relative to separate molecules; products apart, ions in contact; closed-shell steps only; machine-learned potential)

Reactant: C/C(=C/Br)C1COSC(=O)O1
Product: CC1=CCOSC1Br.O=C=O
Barrier: 1.96 ± 0.03 eV
Reaction energy: -0.87 ± 0.03 eV

Reactant: C/C(=C/Br)C1COSC(=O)O1
Product: CC(=C/Br)/C=C/OSC(=O)O
Barrier: 2.99 ± 0.10 eV
Reaction energy: +0.04 ± 0.03 eV

Reactant: C/C(=C/Br)C1COSC(=O)O1
Product: C=C(OC(=O)SO)/C(C)=C\Br
Barrier: 3.17 ± 0.03 eV
Reaction energy: +0.26 ± 0.03 eV

Reactant: C/C(=C/Br)C1COSC(=O)O1
Product: C/C(=C/Br)C(=O)COSC=O
Barrier: 3.52 ± 0.03 eV
Reaction energy: +0.65 ± 0.03 eV

Reactant: C/C(=C/Br)C1COSC(=O)O1
Product: O[C@@]12C/C(=C/Br)[C@@H](COS1)O2
Barrier: 3.71 ± 0.03 eV
Reaction energy: +0.23 ± 0.03 eV

Reactant: C/C(=C/Br)C1COSC(=O)O1
Product: C/C(=C/Br)C(C=O)OC(O)=S
Barrier: 3.76 ± 0.03 eV
Reaction energy: -0.19 ± 0.03 eV

Reactant: FCC([SiH3])Cl.O=c1cc(S)oo1
Product: FC[C@@H](Cl)[SiH2]O[C@H]1C=C(S)OO1
Barrier: 1.66 ± 0.04 eV
Reaction energy: -1.13 ± 0.04 eV

Reactant: FCC([SiH3])Cl.O=c1cc(S)oo1
Product: FC[C@@H](Cl)[SiH2]O[C@@H]1C=C(S)OO1
Barrier: 1.72 ± 0.04 eV
Reaction energy: -1.09 ± 0.04 eV

Reactant: FCC([SiH3])Cl.O=c1cc(S)oo1
Product: O=C1OO[C@@H](S)[C@@H]1[SiH2][C@@H](Cl)CF
Barrier: 2.21 ± 0.04 eV
Reaction energy: -1.02 ± 0.04 eV

Reactant: FCC([SiH3])Cl.O=c1cc(S)oo1
Product: FC[C@@H](Cl)[SiH2]OC1=C[C@H](S)OO1
Barrier: 3.04 ± 0.04 eV
Reaction energy: -0.95 ± 0.04 eV

Reactant: ClC1C=CNO1.O=C1CSC1=S
Product: O=C1CS[C@@H]1S[C@@H]1C=NO[C@H]1Cl
Barrier: 0.82 ± 0.04 eV
Reaction energy: -1.08 ± 0.04 eV

Reactant: ClC1C=CNO1.O=C1CSC1=S
Product: O[C@@]1([C@@H]2C=NO[C@H]2Cl)CSC1=S
Barrier: 0.88 ± 0.04 eV
Reaction energy: -1.14 ± 0.04 eV

Reactant: ClC1C=CNO1.O=C1CSC1=S
Product: Cl[C@@H]1ON[C@@H]2OC3=C(SC3)S[C@H]12
Barrier: 1.17 ± 0.04 eV
Reaction energy: -0.30 ± 0.04 eV

Reactant: ClC1C=CNO1.O=C1CSC1=S
Product: O=C1CS[C@@]1(S)[C@@H]1C=C(Cl)ON1
Barrier: 1.49 ± 0.04 eV
Reaction energy: -0.46 ± 0.04 eV

Reactant: CCC(C)/C(F)=N/N
Product: CCC(C)C#[N+][NH-].F
Barrier: 2.11 ± 0.03 eV
Reaction energy: +1.78 ± 0.02 eV

Reactant: CCC(C)/C(F)=N/N
Product: C/C=C(\F)NN.C=C
Barrier: 2.90 ± 0.03 eV
Reaction energy: +1.79 ± 0.02 eV

Reactant: CCC(C)/C(F)=N/N
Product: CC/C(C)=C(/F)NN
Barrier: 3.26 ± 0.02 eV
Reaction energy: +0.65 ± 0.02 eV

Reactant: COCN=C=[O+]c1ccccc1
Product: C=O.C[O+](C#N)c1ccccc1
Barrier: 3.29 ± 0.04 eV
Reaction energy: +1.93 ± 0.04 eV

Reactant: C=CSC(F)(C=C)CC
Product: CC/C(F)=C\CCC=S
Barrier: 1.10 ± 0.03 eV
Reaction energy: -0.12 ± 0.03 eV

Reactant: C=CSC(F)(C=C)CC
Product: C=C/C(F)=C\C.CC=S
Barrier: 2.04 ± 0.03 eV
Reaction energy: +0.77 ± 0.03 eV

Reactant: C=CSC(F)(C=C)CC
Product: C=C/C(F)=C/C.CC=S
Barrier: 2.18 ± 0.03 eV
Reaction energy: +0.70 ± 0.03 eV

Reactant: C=CSC(F)(C=C)CC
Product: C=C=C(CC)SC=C.F
Barrier: 2.74 ± 0.03 eV
Reaction energy: +1.08 ± 0.03 eV

Reactant: C=CSC(F)(C=C)CC
Product: C=C=C(F)CC.CC=S
Barrier: 2.75 ± 0.03 eV
Reaction energy: +1.52 ± 0.03 eV